Calculated relative energies of isomers, kJ/mol (gas phase, no zero-point energy; best shapes found; machine-learned potential, ±2 kJ/mol)

| isomer | energy |
|---|---|
| C=C(C)/C(C#N)=C/F | 0 |
| CC1=C(C#N)C(F)C1 | 14 |
| CC1(F)CC=C1C#N | 19 |
| C=C=C(C#N)C(C)F | 57 |
| CC1=CC(F)C1=C=N | 139 |